Computed activation energies (gas phase, no zero-point energy; relative to separate molecules)

Br.C=C(C)CO

| product | barrier (kJ/mol) | kind |
|---|---|---|
| CC(C)(Br)CO | 81 ± 2 | addition |
| C=C(C)CBr.O | 97 ± 2 |  |
| CC(CO)CBr | 156 ± 2 | addition |


Br.COc1ccc(CO)cc1

| product | barrier (kJ/mol) | kind |
|---|---|---|
| COC1=C[C@@H](Br)[C@H](CO)C=C1 | 149 ± 3 | addition |
| COC1=CC=C(CO)CC1Br | 163 ± 3 | addition |
| CO[C@H]1C=C[C@@](Br)(CO)C=C1 | 175 ± 4 | addition |
| CO[C@@H]1C=CC(CO)=C[C@H]1Br | 207 ± 3 | addition |


Br.C#CCO

| product | barrier (kJ/mol) | kind |
|---|---|---|
| C=C(Br)CO | 128 ± 2 | addition |
| O/C=C\CBr | 164 ± 1 |  |
| C#CCBr.O | 194 ± 1 |  |


Br.OCc1ccc(C(F)(F)F)cc1

| product | barrier (kJ/mol) | kind |
|---|---|---|
| OCC1(Br)C=CC(C(F)(F)F)=CC1 | 152 ± 4 | addition |
| OCC1=CC=C(C(F)(F)F)CC1Br | 181 ± 4 | addition |
| OC[C@H]1C=C[C@@](Br)(C(F)(F)F)C=C1 | 183 ± 4 | addition |
| OCC1=CC=C(C(F)(F)F)C(Br)C1 | 184 ± 4 | addition |
| OCC1=C[C@@H](Br)[C@H](C(F)(F)F)C=C1 | 184 ± 4 | addition |